Isomers by computed energy, kcal/mol (gas phase, no zero-point energy; best shapes found; ±0.6 kcal/mol)

CC(C)C1=CO[SiH2]C1C  0.0
C/C([SiH3])=C(/C=O)C(C)C  35.0
CC(=[SiH2])/C(=C\O)C(C)C  62.5

---

CCC1C/C(=N/C)C[SiH2]1  0.0
C/N=C1\C[C@H]([SiH2]C)[C@H]1C  13.8
CN[C@@]12C[SiH2][C@@H](C1)[C@H]2C  14.4
C/N=C1/C[C@H]([SiH2]C)[C@H]1C  14.6
CNC1=C(C)C([SiH2]C)C1  19.0
C[NH2+][C@]12[CH-][C@H]([SiH2]C1)[C@H]2C  84.7

---

ClC1=NOCC=N1  0.0
C=C/N=C(/Cl)N=O  23.0
O=NCC1N=C1Cl  42.7

---

CN(C)C(N)=C=O  0.0
CN(C)OC#CN  59.8
C[N+]1(C)O[C-]=C1N  85.9

---

CN1CP[C@@H]2COCC[C@@H]21  0.0
CN1CP[C@@H]2COCC[C@H]21  0.8
CN1CP[C@@H]2C[C@@H](O)C[C@H]21  1.0
C=C1PCN(C)C1CCO  13.6
C=C1[P-]C[NH+](C)C1CCO  37.9

---

C/N=C(\Br)CN(C)C  0.0
CN/C(Br)=C/N(C)C  11.8
C=N[C-](Br)C[NH+](C)C  45.3